Lowest calculated barriers found (electronic energies, gas phase; reactants and products apart; closed-shell steps only)

Start: CC[C@@]1(CC=S)C[C@@H]1C
  C=C(CC)CC(C)C=S   ΔE -0.29 ± 0.03 eV, barrier 2.42 ± 0.03 eV
  CC[C@@]12C[C@@H]1SC[C@@H]2C   ΔE -0.77 ± 0.03 eV, barrier 2.62 ± 0.09 eV
  C=CS.CCC1=CC1C   ΔE +2.15 ± 0.03 eV, barrier 2.83 ± 0.03 eV
  CCC(CC=S)=C(C)C   ΔE -0.30 ± 0.03 eV, barrier 3.01 ± 0.09 eV
  CC/C(=C\C=S)C(C)C   ΔE -0.52 ± 0.03 eV, barrier 3.26 ± 0.09 eV
  C/C=C(\CC=S)C(C)C   ΔE -0.27 ± 0.03 eV, barrier 3.37 ± 0.09 eV
  C=CC(C)(CC)CC=S   ΔE -0.18 ± 0.03 eV, barrier 3.48 ± 0.09 eV
Start: C#CN.C=CN(C)C
  CC(C=C=N)N(C)C   ΔE -1.46 ± 0.02 eV, barrier 0.94 ± 0.03 eV  (addition)
  CC(C#CN)N(C)C   ΔE -0.97 ± 0.02 eV, barrier 2.02 ± 0.02 eV  (addition)
  C#CNCCN(C)C   ΔE -0.63 ± 0.02 eV, barrier 2.98 ± 0.03 eV  (addition)
  C=C(N)/C=C\N(C)C   ΔE -1.86 ± 0.02 eV, barrier 3.19 ± 0.02 eV  (addition)
Start: C#CC(C)C.P
  C=C(P)C(C)C   ΔE -1.58 ± 0.02 eV, barrier 2.06 ± 0.02 eV  (addition)
Start: C#CN(C)C.O
  C=C(O)N(C)C   ΔE -1.59 ± 0.02 eV, barrier 1.76 ± 0.02 eV  (addition)
  CN(C)[C]CO   ΔE +0.18 ± 0.02 eV, barrier 1.99 ± 0.02 eV  (addition)
  CN(C)/C=C/O   ΔE -1.22 ± 0.02 eV, barrier 2.12 ± 0.02 eV  (addition)
Start: C#CC#N.CO
  CO/C=C/C#N   ΔE -1.68 ± 0.02 eV, barrier 1.67 ± 0.02 eV  (addition)
  C=C(C#N)OC   ΔE -1.48 ± 0.02 eV, barrier 1.96 ± 0.02 eV  (addition)
  C#CC(=N)OC   ΔE -0.56 ± 0.02 eV, barrier 2.30 ± 0.02 eV  (addition)
  CC#CC#N.O   ΔE -0.95 ± 0.02 eV, barrier 3.60 ± 0.02 eV
  N=C=C=CCO   ΔE -0.12 ± 0.02 eV, barrier 3.93 ± 0.02 eV  (addition)
Start: CCC(=N)C#CC#N
  C=C.N#CC=C=C=N   ΔE +1.66 ± 0.02 eV, barrier 2.67 ± 0.03 eV  (loss of ethylene)
  CC1C(=N)/C1=C\C#N   ΔE +0.69 ± 0.02 eV, barrier 3.62 ± 0.09 eV
  N#CC#CC1(N)CC1   ΔE +0.47 ± 0.02 eV, barrier 3.72 ± 0.09 eV
  C/C=C(/[NH-])C#CC#[NH+]   ΔE +3.09 ± 0.09 eV, barrier 4.46 ± 0.09 eV  ([1,6] hydrogen shift)
  CC.N#CC#CC#N   ΔE +0.57 ± 0.02 eV, barrier 4.59 ± 0.03 eV  (loss of ethane)